Calculated barriers for different R in [R]C=CC=C with hydrogen chloride (addition) (gas phase, no zero-point energy; relative to separate molecules; lowest routes found; ±2 kJ/mol)

R = allyl: C=C/C=C/CC=C.Cl → C=CC/C=C/CCCl

| R | barrier (kJ/mol) | reaction energy (kJ/mol) |
|---|---|---|
| allyl | 187 | -62 |
| dimethylphosphino | 187 | -62 |
| propynyl | 187 | -59 |
| acetamido | 193 | -61 |
| methoxycarbonyl | 189 | -59 |
| methoxymethyl | 191 | -62 |
| chloromethyl | 187 | -62 |
| H | 185 | -62 |